Isomers, calculated energies in eV (gas phase, no zero-point energy; best shapes found)

| isomer | energy |
|---|---|
| N=C1OCCC1CC(=O)F | 0.00 |
| O[C@]1(F)C[C@H]2CCOC2=N1 | 0.32 ± 0.03 |
| N=C1O[C@H]2C[C@@H]1C[C@]2(O)F | 0.41 ± 0.03 |
| N#COCCCCC(=O)F | 0.97 ± 0.03 |
| OC1(F)CC2=C(N1)OCC2 | 1.05 ± 0.03 |

| isomer | energy |
|---|---|
| CC(C)CSC(=O)F | 0.00 |
| CC(C)(CS)C(=O)F | 0.03 ± 0.02 |
| C[C@](O)(F)[C@@]1(C)CS1 | 0.57 ± 0.02 |
| CC1(C)CSC1(O)F | 0.67 ± 0.02 |
| CC(C)(C[S-])C(=[OH+])F | 3.17 ± 0.09 |